Loss of acetaldehyde: 12 computed examples (gas phase, no zero-point energy; products apart; closed-shell steps only; from a machine-learned potential)

barrier, reaction energy in kJ/mol
C[C@H](O)N1C[C@H]1O | CC=O.OC1CN1 | 195 ± 2 | 61 ± 2
CCC(=C=C(C)C(C)=O)CF | CC#C/C(=C/C)CF.CC=O | 328 ± 3 | 133 ± 3
CC(O)OC(=O)OCO | CC=O.O=C(O)OCO | 89 ± 2 | 59 ± 2
CCO[C@](C)(N=C=O)[C@@H](O)F | C/C(=N/C=O)C(O)F.CC=O | 234 ± 3 | 104 ± 3
CCON=O | CC=O.N=O | 178 ± 1 | 52 ± 8
CC(=O)P1NCCO1 | C1COP=N1.CC=O | 396 ± 2 | 71 ± 2
CCC(=C=C(C)C(C)=O)CF | CC#C/C(=C/F)CC.CC=O | 325 ± 3 | 124 ± 3
O=NOCCCl | CC=O.O=NCl | 261 ± 2 | 15 ± 2
CN[C@H](CSC)[C@H](C)O | CC=O.CNCCSC | 396 ± 3 | 69 ± 3
COC(C)N(S)CCN | CC=O.CN(S)CCN | 311 ± 3 | 31 ± 3
CCO[C@](C)(N=C=O)[C@@H](O)F | C/C(=N\C=O)C(O)F.CC=O | 225 ± 3 | 103 ± 3
CC(=O)C(S)CN | CC=O.NCC=S | 337 ± 9 | 129 ± 2